Easiest reactions found, calculated (gas phase, electronic energies; reactants and products apart)

reaction, reaction energy, barrier (kcal/mol)
CCON(NC)C(P)Cl>>C/N=N/C(P)Cl.CCO  -15 ± 1  35 ± 1
CCON(NC)C(P)Cl>>CCO.CNN1PC1Cl  -5 ± 1  40 ± 1
CCON(NC)C(P)Cl>>C/N=N\C(P)Cl.CCO  -3 ± 1  46 ± 2
CCON(NC)C(P)Cl>>CCOC(Cl)N(P)NC  -31 ± 1  57 ± 1
CC/C(C)=C(\C)CBr>>Br.C=C(C)C(=C)CC  18 ± 1  37 ± 1
CC/C(C)=C(\C)CBr>>Br.C=C(C)/C(C)=C\C  19 ± 1  47 ± 1
CC/C(C)=C(\C)CBr>>C.C=C(C)C(=C)CBr  19 ± 1  77 ± 2
CC1=C2[C-]3C(C)C[N+]123>>CC1=NCC(C)C#C1  -74 ± 1  5 ± 1
CC1=C2[C-]3C(C)C[N+]123>>CC#CC1=NCC1C  -90 ± 1  13 ± 1
C=C(C=S)SC.ON=C=C=C=S>>CSC1=CS/C(=N/O)C(=C=S)C1  -59 ± 1  11 ± 1
C=C(C=S)SC.ON=C=C=C=S>>CSC1(C=S)CC(=C=NO)[C]S1  -2 ± 1  18 ± 1
COCN(C#[S+])Cc1ccncc1>>COCN1CC2=CC=[N+]=CC2C1=S  18 ± 1  22 ± 1
CC(C)C1=C(Br)OCC1>>CC(C)C1(C(=O)Br)CC1  -7 ± 1  50 ± 2
CC(C)C1=C(Br)OCC1>>CC(C)C1C[CH-][O+]=C1Br  46 ± 2  69 ± 1
CC(C)C1=C(Br)OCC1>>CC(C)C1=C(Br)[OH+]C[CH-]1  69 ± 1  84 ± 1
NC1(F)CCCOS1>>F.N=C1CCCOS1  12 ± 1  37 ± 1
NC1(F)CCCOS1>>N=C(F)CCC[OH+][S-]  38 ± 1  45 ± 1
NC1(F)CCCOS1>>NC1(F)CCC[O+]1[S-]  33 ± 1  58 ± 1
NC1(F)CCCOS1>>N=C(F)CCCOS  13 ± 1  59 ± 1
NC1(F)CCCOS1>>C=CCC(N)(F)SO  11 ± 1  75 ± 1
NC1(F)CCCOS1>>FC1=CCCOS1.N  26 ± 1  79 ± 1
NC1(F)CCCOS1>>N[C@@]1(F)CC[C@@H](O)S1  -18 ± 1  90 ± 2
NC1(F)CCCOS1>>CCCOSC(=N)F  14 ± 1  111 ± 1
CC/C=C(\N=O)C(C)=O>>C/C=C/C(=N\O)C(C)=O  -19 ± 1  17 ± 1
CC/C=C(\N=O)C(C)=O>>CCC1ON=C1C(C)=O  -8 ± 1  36 ± 1
CC/C=C(\N=O)C(C)=O>>CCC1OC(C)=C1N=O  15 ± 1  39 ± 1
CC/C=C(\N=O)C(C)=O>>C/C(O)=C(\N=O)C1CC1  12 ± 1  47 ± 1
CC/C=C(\N=O)C(C)=O>>C=C/C(=N\OC)C(C)=O  -7 ± 1  62 ± 1